Lowest calculated barriers found (gas phase, electronic energies; products apart; closed-shell steps only)

reactant: CSC[C@@H]1SC[C@H]1C
product: CS/C=C\C(C)CS
barrier: 2.49 ± 0.09 eV
reaction energy: 0.14 ± 0.02 eV

reactant: CSC[C@@H]1SC[C@H]1C
product: CS/C=C/C(C)CS
barrier: 2.57 ± 0.09 eV
reaction energy: 0.13 ± 0.02 eV

reactant: CSC[C@@H]1SC[C@H]1C
product: CSCCC(C)C=S
barrier: 2.89 ± 0.09 eV
reaction energy: 0.15 ± 0.02 eV

reactant: C/N=C(\C)C(C)=C=COC
product: CO/C=C1\C(C)=C(C)N1C
barrier: 1.82 ± 0.03 eV
reaction energy: 0.25 ± 0.03 eV

reactant: C/N=C(\C)C(C)=C=COC
product: C#CC(C)/C(C)=N/C.C=O
barrier: 2.52 ± 0.03 eV
reaction energy: 0.74 ± 0.03 eV

reactant: COC(C)(C)N1CC1O
product: CC(C)=NCC=O.CO
barrier: 1.63 ± 0.03 eV
reaction energy: -0.13 ± 0.03 eV

reactant: COC(C)(C)N1CC1O
product: [CH2-]/[N+](=C\O)C(C)(C)OC
barrier: 2.09 ± 0.03 eV
reaction energy: 1.11 ± 0.03 eV

reactant: COC(C)(C)N1CC1O
product: COC(C)(C)/N=C(/C)O
barrier: 2.69 ± 0.09 eV
reaction energy: -1.44 ± 0.03 eV

reactant: COC(C)(C)N1CC1O
product: COC(C)(C)/N=C(\C)O
barrier: 2.72 ± 0.09 eV
reaction energy: -1.26 ± 0.03 eV

reactant: COC(C)(C)N1CC1O
product: C=C(C)OC.OC1CN1
barrier: 3.20 ± 0.03 eV
reaction energy: 0.88 ± 0.03 eV

reactant: CCOC(=C=C=O)CN
product: CCOC1(C=C=O)CN1
barrier: 2.32 ± 0.09 eV
reaction energy: 0.39 ± 0.03 eV

reactant: CCOC(=C=C=O)CN
product: CC=O.NCC#CC=O
barrier: 2.38 ± 0.03 eV
reaction energy: 0.92 ± 0.03 eV

reactant: CCOC(=C=C=O)CN
product: C=C.NCC(O)=C=C=O
barrier: 2.93 ± 0.03 eV
reaction energy: 0.76 ± 0.03 eV

reactant: CCOC(=C=C=O)CN
product: CCOC1=CC(=O)NC1
barrier: 3.03 ± 0.03 eV
reaction energy: -1.88 ± 0.03 eV

reactant: CCOC(=C=C=O)CN
product: C=N.CCOC#CC=O
barrier: 3.14 ± 0.03 eV
reaction energy: 1.90 ± 0.03 eV